Calculated reactions, lowest barriers found (gas phase, no zero-point energy; relative to separate molecules; ±0.8 kcal/mol)

Reactions of CC(S)C(=O)O.CSB1OC1C

| product | barrier (kcal/mol) | reaction energy (kcal/mol) | kind |
|---|---|---|---|
| CCOB(OC(=O)C(C)S)SC | 30 | -61 |  |
| CSB(O)O[C@@H](C)C(=O)[C@@H](C)S | 31 | -57 |  |